Easiest reactions found, calculated (gas phase, electronic energies; products apart)

COC1OCO/C1=C/N
→ CO.N=CC1=COCO1: barrier 45.3 ± 0.6 kcal/mol, reaction energy +19.8 ± 0.6 kcal/mol  (loss of methanol)
→ C=O.NCC1=COCO1: barrier 55.4 ± 0.7 kcal/mol, reaction energy +20.5 ± 0.7 kcal/mol  (loss of formaldehyde)
→ COC(C#CN)OCO: barrier 83.2 ± 0.6 kcal/mol, reaction energy +27.1 ± 0.7 kcal/mol

C=C(C)CCN1OO1
→ CC1(CCN=O)CO1: barrier 18.7 ± 2.1 kcal/mol, reaction energy -68.4 ± 0.6 kcal/mol